Loss of fluoromethane, calculated barrier and reaction energy (gas phase, no zero-point energy; products apart; closed-shell steps only; machine-learned potential, ±0.5 kcal/mol)

barrier, reaction energy in kcal/mol
- COC(C)(F)Cl → CC(=O)Cl.CF: 76.0, +6.7
- CC/C(=C\F)CF → CC=C=CF.CF: 107.4, +41.2
- COC1(F)C=CC1 → CF.O=C1C=CC1: 79.3, +7.3
- CSC1(F)CCNC1 → CF.S=C1CCNC1: 86.0, +23.9